Loss of ethanol, calculated reaction energy (gas phase, electronic energies; products apart; closed-shell steps only; ±0.6 kcal/mol)

(reaction energy; kcal/mol)
CCC(O)(F)CCO → CCC(=O)F.CCO: 8.3
CCOC(CC)CF → CC/C=C\F.CCO: 16.9
CCOC(C)(C)CCCl → C=C(C)CCCl.CCO: 18.1
CN[SiH2]CCO → CCO.CN=[SiH2]: 52.1
CCOC(CC)CF → CC/C=C/F.CCO: 17.4
CCOC(CC)CF → C/C=C\CF.CCO: 18.4